Calculated reactions, lowest barriers found (gas phase, no zero-point energy; products in contact; ±0.013 eV)

COCOC(C)=[OH+]
  C=O.C=[O+]C(C)O   activation energy 2.06 eV, reaction energy 1.46 eV
  C=[O+]COC(C)O   activation energy 2.17 eV, reaction energy 1.28 eV
  C/[O+]=C(/C)OCO   activation energy 2.64 eV, reaction energy -0.08 eV
  C=O.COC(C)=[OH+]   activation energy 2.82 eV, reaction energy 0.37 eV